Loss of carbon monoxide: 6 computed examples (gas phase, electronic energies; products apart; closed-shell steps only; from a machine-learned potential, ±0.5 kcal/mol)

reaction energy in kcal/mol
- O=C1CN(O)C1=O → O=CCN=O.[C-]#[O+]: +13.9
- C[C@@]1([SiH2]C=O)C[C@@H]1N → C[C@@]1([SiH3])C[C@@H]1N.[C-]#[O+]: 0.0
- O=C1CN(O)C1=O → C=NC(=O)O.[C-]#[O+]: -49.2
- O=C=C1CC(O)CCN1 → OC1CC=NCC1.[C-]#[O+]: -9.5
- O=C1CCNC(=O)O1 → O=C1NCCO1.[C-]#[O+]: +16.3
- O=CB1NO1 → N=BO.[C-]#[O+]: -64.9